Computed reactions, easiest found (gas phase, electronic energies; products apart; machine-learned potential)

{
  "reactant": "O=C=NC(O)N=O",
  "reactions_kj_mol": [
    {
      "product": "O=NC(=O)/N=C/O",
      "barrier": 114,
      "reaction_energy": 36,
      "error": 9,
      "type": "[1,3] shift of a group"
    },
    {
      "product": "O=c1nc(O)[nH]o1",
      "barrier": 134,
      "reaction_energy": -142,
      "error": 2
    },
    {
      "product": "O=C=NC(=O)NO",
      "barrier": 152,
      "reaction_energy": -130,
      "error": 2
    },
    {
      "product": "N=O.O=C=NC=O",
      "barrier": 169,
      "reaction_energy": 53,
      "error": 2
    },
    {
      "product": "O=c1[nH]c(O)no1",
      "barrier": 183,
      "reaction_energy": -172,
      "error": 2
    },
    {
      "product": "N#CO.O=CN=O",
      "barrier": 199,
      "reaction_energy": 162,
      "error": 9
    },
    {
      "product": "O=N/C=N\\C(=O)O",
      "barrier": 234,
      "reaction_energy": 15,
      "error": 9,
      "type": "[1,3] shift of a group"
    },
    {
      "product": "N=C=O.O=CN=O",
      "barrier": 248,
      "reaction_energy": 59,
      "error": 9,
      "type": "loss of isocyanic acid"
    }
  ]
}